Calculated reactions, lowest barriers found (electronic energies, gas phase; products apart; closed-shell steps only; from a machine-learned potential, ±0.6 kcal/mol)

reactant: C/C=C\O/C(=N/C)NN
product: C/N=C\NN.C=CC=O
barrier: 66.9 kcal/mol
reaction energy: 19.6 kcal/mol